Isomers by computed energy, kJ/mol (electronic energies, gas phase; best shapes found; ±3 kJ/mol)

isomer,energy
CC(=O)C[N+](=O)[S-],0
CC(=O)/C=[N+](\O)[S-],2
C=[N+]([S-])OC(C)=O,14
C/C([O-])=C/[N+](=O)S,23

isomer,energy
C=CC(=S)C#CC#CCl,0
ClC#CC#CC1=CCS1,14
ClC1=C=C=C=C=CCS1,185
ClC1=C=C=C=C2SCC12,207

isomer,energy
ClC/N=C1/CCCO1,0
C=NC(=O)CCCCl,8
C=NC1(Cl)CCCO1,37
C=CCO/C(Cl)=N\C,111

isomer,energy
N/C=C/c1ccncc1,0
N=CCc1ccncc1,10
C/N=C/c1ccncc1,20
C=NCc1ccncc1,47
c1cc(C2CN2)ccn1,74
N=C/C=C1/C=CN=CC1,115
C=[NH+][CH-]c1ccncc1,136
C1=CC(=C2C[NH2+]2)C=C[N-]1,268
c1cc(C2[CH-][NH2+]2)ccn1,290